Isomers, calculated energies in eV (electronic energies, gas phase; best shapes found)

C/C=N\C/C(CCCBr)=N\O < C=NC(C)/C(CCCBr)=N\O < C=CNC/C(CCCBr)=N/O < C[C@H]1NC[C@]1(CCCBr)N=O
0.00, 0.01 ± 0.03, 0.06 ± 0.03, 0.96 ± 0.03

CNC(=O)C1CC(C)=C(Cl)S1 < C=C(C)C1(Cl)SCC(=O)N1C < C=C(C)C(Cl)(NC)SC=C=O
0.00, 0.27 ± 0.03, 1.77 ± 0.03

CC1(C)N[C@H](CCl)OC[C@H]1N < CC(C)(/N=C/CCl)C(N)CO < CC(C)(N/C=C/Cl)C(N)CO
0.00, 0.46 ± 0.03, 0.77 ± 0.03

C/C(F)=C\SS < CC(F)(S)C=S < CC(F)C=S=S < CC1(F)CS1=S
0.00, 0.28 ± 0.02, 0.34 ± 0.02, 0.61 ± 0.02

C=CC(=O)C#CCl < ClC=C=C1C=CO1 < ClC#CC1=CCO1 < ClC#C[C-]1CC=[O+]1
0.00, 1.08 ± 0.02, 1.12 ± 0.02, 2.88 ± 0.09

CO/C(C)=C(/C)Br < C=C(Br)CCOC < CO[C@H]1C[C@@]1(C)Br < C=[O+][CH-]C(C)(C)Br
0.00, 0.14 ± 0.02, 0.43 ± 0.02, 1.88 ± 0.02

C=C(C)CBF < CC1(F)CBC1 < B=CC(C)(C)F
0.00, 1.95 ± 0.02, 2.80 ± 0.02

OCN=C=S < C=NC(O)=S < O/C=N/C=S
0.00, 0.24 ± 0.02, 0.30 ± 0.02

C[C@H]1C(N)=CC[C@]1(C)S < C/C=C(/C)CCC(N)=S < C[C@@H]1[C@]2(C)CC[C@@]1(N)S2 < C/C=C(/N)CCC(C)=S
0.00, 0.03 ± 0.03, 0.08 ± 0.03, 0.64 ± 0.03

CCCC(F)C(=N)CCl < CC(CCF)C(=N)CCl < C[C@H]1C[C@@H](F)[C@@]1(N)CCl < C[C@H]1C[C@H]1[C@@](N)(F)CCl
0.00, 0.06 ± 0.03, 0.25 ± 0.03, 0.37 ± 0.03